Calculated reaction energies (gas phase, electronic energies; relative to separate molecules; products apart, ions in contact; closed-shell steps only; from a machine-learned potential)

reactant: CC1(CCl)COC1=N
product: C=C(C)CCl.N=C=O
reaction energy: -18 ± 2 kJ/mol

reactant: CC1(CCl)COC1=N
product: C=O.CC(=C=N)CCl
reaction energy: 144 ± 2 kJ/mol

reactant: CC1(CCl)COC1=N
product: CC1(Cl)COC(=N)C1
reaction energy: -72 ± 2 kJ/mol

reactant: CC1(CCl)COC1=N
product: CC(C#N)(CO)CCl
reaction energy: -46 ± 2 kJ/mol

reactant: CC1(CCl)COC1=N
product: CC1(Cl)CCOC1=N
reaction energy: -70 ± 2 kJ/mol

reactant: CC1(CCl)COC1=N
product: CC(CCl)COC#N
reaction energy: 17 ± 2 kJ/mol

reactant: CC1(CCl)COC1=N
product: CC1(CCl)CO1.[C-]#[NH+]
reaction energy: 175 ± 2 kJ/mol

reactant: CO/N=C/C(C)ON
product: C/C=C/NOC.N=O
reaction energy: 157 ± 2 kJ/mol

reactant: CO/N=C/C(C)ON
product: C.CC(C#[N+][O-])ON
reaction energy: 72 ± 2 kJ/mol

reactant: CO/N=C/C(C)ON
product: CON/C=C(\C)ON
reaction energy: 52 ± 2 kJ/mol

reactant: CN(S)C(C)(C)F
product: CC(C)=[N+](C)[S-].F
reaction energy: 55 ± 2 kJ/mol

reactant: CN(S)C(C)(C)F
product: C=C(C)F.CNS
reaction energy: 110 ± 2 kJ/mol

reactant: N[C@@H]1CCC[C@@H]1CCl
product: C=C1CCCC1N.Cl
reaction energy: 70 ± 2 kJ/mol

reactant: N[C@@H]1CCC[C@@H]1CCl
product: CCl.NC1C=CCC1
reaction energy: 97 ± 2 kJ/mol

reactant: N[C@@H]1CCC[C@@H]1CCl
product: N=CCCCCCCl
reaction energy: 46 ± 2 kJ/mol

reactant: N[C@@H]1CCC[C@@H]1CCl
product: CCCC(C=N)CCl
reaction energy: 55 ± 2 kJ/mol

reactant: N[C@@H]1CCC[C@@H]1CCl
product: NC1(CCl)CCCC1
reaction energy: -13 ± 2 kJ/mol

reactant: CNC(O)C(O)(O)OC
product: CNC(O)C(=O)O.CO
reaction energy: 28 ± 3 kJ/mol

reactant: CNC(O)C(O)(O)OC
product: CNC(O)C(=O)OC.O
reaction energy: 9 ± 3 kJ/mol

reactant: CNC(O)C(O)(O)OC
product: C/N=C/C(O)(O)OC.O
reaction energy: 57 ± 3 kJ/mol

reactant: CNC(O)C(O)(O)OC
product: CNC(O)=C(O)O.CO
reaction energy: 137 ± 3 kJ/mol

reactant: CNC(O)C(O)(O)OC
product: CN/C(O)=C(/O)OC.O
reaction energy: 123 ± 3 kJ/mol

reactant: C=CNCF.O=C1CC(=O)C1
product: O=C1CC(O)(C/C=N/CF)C1
reaction energy: -85 ± 3 kJ/mol

reactant: C=CNCF.O=C1CC(=O)C1
product: C=CNC(F)C(=O)CC(C)=O
reaction energy: -130 ± 3 kJ/mol

reactant: C=[N+](C)[O-].CSCCOS(C)(=O)=O
product: CSCCOS1(C)(=O)OCN(C)O1
reaction energy: 119 ± 4 kJ/mol

reactant: C=[N+](C)[O-].CSCCOS(C)(=O)=O
product: C=NC.CS(=O)CCOS(C)(=O)=O
reaction energy: -75 ± 4 kJ/mol

reactant: CB1COC1C
product: C=COCBC
reaction energy: 4 ± 2 kJ/mol

reactant: CB1COC1C
product: C=BC(C)OC
reaction energy: 93 ± 2 kJ/mol

reactant: CB1COC1C
product: C=CB(C)CO
reaction energy: -56 ± 2 kJ/mol

reactant: C/C=C(/C)C(F)CC=O
product: C=COC(C)/C(C)=C\F
reaction energy: 70 ± 3 kJ/mol

reactant: C/C=C(/C)C(F)CC=O
product: C=C[C@@]1(C)OCC[C@H]1F
reaction energy: 5 ± 3 kJ/mol

reactant: C/C=C(/C)C(F)CC=O
product: C=C/C(C)=C/CC=O.F
reaction energy: 46 ± 3 kJ/mol

reactant: C/C=C(/C)C(F)CC=O
product: CC1=C(F)C[C@@H](O)[C@@H]1C
reaction energy: -42 ± 3 kJ/mol

reactant: C/C=C(/C)C(F)CC=O
product: CC[C@@]1(C)C(=O)C[C@H]1F
reaction energy: -13 ± 3 kJ/mol

reactant: C/C=C(/C)C(F)CC=O
product: C/C=C(/C)C(F)/C=C\O
reaction energy: 26 ± 3 kJ/mol

reactant: C=[O+][O-].CSCCOS(C)(=O)=O
product: CSCCOS1(C)(=O)OCOO1
reaction energy: -23 ± 4 kJ/mol

reactant: C=[O+][O-].CSCCOS(C)(=O)=O
product: C=S(=O)(OCCSC)OCOO
reaction energy: 4 ± 4 kJ/mol

reactant: C=[O+][O-].CSCCOS(C)(=O)=O
product: CS(=O)(=O)[O-].C[S+]1CCOOC1
reaction energy: -151 ± 4 kJ/mol

reactant: C=[O+][O-].CSCCOS(C)(=O)=O
product: C=O.CSCCOS1(C)(=O)OO1
reaction energy: 49 ± 4 kJ/mol

reactant: CCC1(Cl)CNOCS1
product: CCC1=CNOCS1.Cl
reaction energy: 71 ± 3 kJ/mol

reactant: CCC1(Cl)CNOCS1
product: CCC(Cl)(CN)SC=O
reaction energy: -152 ± 3 kJ/mol

reactant: CCC1(Cl)CNOCS1
product: CCC1(Cl)C[NH+]([O-])CS1
reaction energy: 65 ± 3 kJ/mol

reactant: CCC1(Cl)CNOCS1
product: CCC(Cl)(C=N)SCO
reaction energy: -100 ± 3 kJ/mol

reactant: CCC1(Cl)CNOCS1
product: CC/C(Cl)=C/NOCS
reaction energy: 63 ± 3 kJ/mol

reactant: CCC1(Cl)CNOCS1
product: CC[C@@]1(Cl)SCO[C@H]1N
reaction energy: -152 ± 3 kJ/mol

reactant: CCC1(Cl)CNOCS1
product: [CH2-][SH+]C(Cl)(CC)CN=O
reaction energy: 293 ± 3 kJ/mol

reactant: CC1(C)CC1=C=C=CSCN
product: C#C/C=C1\CC1(C)C.NC=S
reaction energy: 16 ± 3 kJ/mol

reactant: CC1(C)CC1=C=C=CSCN
product: C=N.CC1(C)CC1=C=CC=S
reaction energy: 53 ± 3 kJ/mol

reactant: CC1(C)CC1=C=C=CSCN
product: CC1(C)CC12C#C[CH-]SC[NH2+]2
reaction energy: 170 ± 3 kJ/mol

reactant: CC1(C)CC1=C=C=CSCN
product: C=N.CC1(C)CC1=C=C=CS
reaction energy: 110 ± 3 kJ/mol